Computed reactions, easiest found (gas phase, electronic energies; relative to separate molecules; products apart, ions in contact; ±0.7 kcal/mol)

From C/C(O)=C(\C)CC(N)=O
* CC(=O)[C@]1(C)C[C@]1(N)O, barrier 29.9 kcal/mol, energy change 23.2 kcal/mol
* CC1=C(C)OC(=O)C1.N, barrier 41.9 kcal/mol, energy change 8.8 kcal/mol  (loss of ammonia)
* C/C(O)=C(\C)CC(=N)O, barrier 46.7 kcal/mol, energy change 13.9 kcal/mol  ([1,3] hydrogen shift)
* C=C=C(C)CC(N)=O.O, barrier 79.4 kcal/mol, energy change 32.5 kcal/mol  (loss of water)
* C=C(N)O.C=C=C(C)O, barrier 82.6 kcal/mol, energy change 66.5 kcal/mol

From BN1CCC1C.P[C@H]1C[C@@]12CO2
* C[C@@H]1CCN1BO[C@@]1(C)C[C@@H]1P, barrier 41.6 kcal/mol, energy change -81.0 kcal/mol
* C[C@@H]1CCN1BOC[C@@H]1C[C@@H]1P, barrier 47.8 kcal/mol, energy change -77.9 kcal/mol

From CCC(=C(N)N)C(Br)CC
* CC/C=C(/CC)C(N)=[NH2+].[Br-], barrier 7.8 kcal/mol, energy change -1.9 kcal/mol  (dissociation)
* CC/C(=C(/[NH-])[NH3+])C(Br)CC, barrier 52.5 kcal/mol, energy change 41.0 kcal/mol  ([1,3] hydrogen shift)
* C.C=C(C(=N)N)C(Br)CC, barrier 67.8 kcal/mol, energy change 13.0 kcal/mol  (loss of methane)
* CC.CC/C(=C/Br)C(=N)N, barrier 80.1 kcal/mol, energy change 18.6 kcal/mol  (loss of ethane)